Partners for C=CC=C: lowest computed barriers found (electronic energies, gas phase; relative to separate molecules; closed-shell steps only; machine-learned potential)

hydroxylamine: C=CC(C)[NH2+][O-], barrier 1.15 ± 0.02 eV, ΔE 0.00 ± 0.02 eV
formaldehyde oxide: C=CC1CCOO1, barrier -0.02 ± 0.01 eV, ΔE -2.71 ± 0.01 eV
methyl hydroperoxide: COC/C=C\CO, barrier 1.64 ± 0.09 eV, ΔE -2.93 ± 0.01 eV
ammonia: C/C=C\CN, barrier 1.79 ± 0.02 eV, ΔE -0.48 ± 0.02 eV
furan: C=C[C@H]1C[C@H]2C=C[C@@H]1O2, barrier 1.06 ± 0.02 eV, ΔE -0.40 ± 0.02 eV
cyclopentadiene: C=C[C@H]1C[C@H]2C=C[C@@H]1C2, barrier 0.78 ± 0.02 eV, ΔE -1.05 ± 0.02 eV
imidazole: C1=CC[C@@H]2N=CN[C@@H]2C1, barrier 1.39 ± 0.03 eV, ΔE -0.92 ± 0.03 eV
hydrazine: C=CCCNN, barrier 2.10 ± 0.02 eV, ΔE -0.70 ± 0.02 eV
phenol: C=C[C@H](C)[C@@H]1C=CC=CC1=O, barrier 1.48 ± 0.02 eV, ΔE -0.12 ± 0.02 eV
nitrone: C=CC1CCN(C)O1, barrier 0.54 ± 0.02 eV, ΔE -1.22 ± 0.02 eV
ozone: C=CC1COOO1, barrier 0.16 ± 0.01 eV, ΔE -2.26 ± 0.02 eV
formonitrile oxide: C=CC1CC=NO1, barrier 0.52 ± 0.02 eV, ΔE -1.84 ± 0.02 eV
hydrogen chloride: C/C=C\CCl, barrier 1.32 ± 0.02 eV, ΔE -0.67 ± 0.02 eV
1-methoxybutadiene: C=C[C@H]1CC=CC[C@@H]1OC, barrier 1.21 ± 0.02 eV, ΔE -1.57 ± 0.02 eV
methylborane: C=CC(C)BC, barrier -0.13 ± 0.02 eV, ΔE -1.33 ± 0.02 eV
hydrogen sulfide: C/C=C\CS, barrier 1.51 ± 0.02 eV, ΔE -0.79 ± 0.02 eV
phosphine: C/C=C\CP, barrier 1.51 ± 0.09 eV, ΔE -1.00 ± 0.02 eV
acetic acid: C=CC(C)OC(C)=O, barrier 1.56 ± 0.02 eV, ΔE -0.59 ± 0.01 eV
methylamine: C/C=C\CNC, barrier 1.47 ± 0.02 eV, ΔE -0.66 ± 0.02 eV
hydrazoic acid: C=CC1CN=NN1, barrier 0.93 ± 0.02 eV, ΔE -0.93 ± 0.02 eV
aniline: C=C[C@H]1C[C@H]2C=C[C@@H]1C(N)=C2, barrier 1.55 ± 0.03 eV, ΔE 0.20 ± 0.03 eV
hydroxyborane: C=CCCBO, barrier 0.68 ± 0.02 eV, ΔE -1.32 ± 0.02 eV
1,3-butadiene: C=CC1CC=CCC1, barrier 0.92 ± 0.01 eV, ΔE -1.74 ± 0.01 eV
ethanol: C/C=C\CC(C)O, barrier 2.15 ± 0.09 eV, ΔE -1.13 ± 0.01 eV
vinyl alcohol: OC1CC=CCC1, barrier 1.10 ± 0.01 eV, ΔE -1.81 ± 0.01 eV
boron trifluoride: C=CC(F)CB(F)F, barrier 1.50 ± 0.02 eV, ΔE 0.85 ± 0.03 eV
methyl vinyl ether: COC1CC=CCC1, barrier 1.10 ± 0.02 eV, ΔE -1.76 ± 0.01 eV
pyrrole: C=C[C@H]1C[C@H]2C=C[C@@H]1N2, barrier 1.26 ± 0.03 eV, ΔE -0.05 ± 0.03 eV